Easiest reactions found, calculated (gas phase, no zero-point energy; relative to separate molecules; machine-learned potential, ±0.9 kcal/mol)

C=CC(=O)Cc1ccc(Cl)cc1.P
  O/C(=C\CP)Cc1ccc(Cl)cc1   barrier 36 kcal/mol, ΔE = -16 kcal/mol  (addition)
  O=C(CCP)Cc1ccc(Cl)cc1   barrier 44 kcal/mol, ΔE = -25 kcal/mol  (addition)
  C=CC(Cc1ccc(Cl)cc1)OP   barrier 63 kcal/mol, ΔE = -15 kcal/mol  (addition)